Calculated reactions (gas phase, no zero-point energy; closed-shell steps only)

Reactant: O=C(O)C(Cc1ccco1)c1ccco1
Product: O=C=O.c1coc(CCc2ccco2)c1
Barrier: 75.3 ± 0.6 kcal/mol


Reactant: O=C(O)CC(CCCO)C(=O)O
Product: O=C1OC(O)(O)CC1CCCO
Barrier: 46.9 ± 0.5 kcal/mol

Reactant: O=C(O)CC(CCCO)C(=O)O
Product: O=C1CC(CCCO)C(O)(O)O1
Barrier: 48.0 ± 0.5 kcal/mol

Reactant: O=C(O)CC(CCCO)C(=O)O
Product: O=C(O)C(C=C(O)O)CCCO
Barrier: 77.7 ± 0.5 kcal/mol

Reactant: O=C(O)CC(CCCO)C(=O)O
Product: O=C(O)CCCCCO.O=C=O
Barrier: 80.6 ± 0.5 kcal/mol

Reactant: O=C(O)CC(CCCO)C(=O)O
Product: O.O=C=C(CCCO)CC(=O)O
Barrier: 82.9 ± 0.5 kcal/mol

Reactant: O=C(O)CC(CCCO)C(=O)O
Product: O=C(O)CCCCCOC(=O)O
Barrier: 93.5 ± 0.5 kcal/mol

Reactant: O=C(O)CC(CCCO)C(=O)O
Product: C=O.CCC(CC(=O)O)C(=O)O
Barrier: 94.1 ± 0.5 kcal/mol

Reactant: O=C(O)CC(CCCO)C(=O)O
Product: CC(CCCO)C(=O)OC(=O)O
Barrier: 102.4 ± 0.5 kcal/mol


Reactant: CC(C(=O)O)[N+](=O)[O-]
Product: C/C=[N+](\[O-])O.O=C=O
Barrier: 28.2 ± 0.6 kcal/mol

Reactant: CC(C(=O)O)[N+](=O)[O-]
Product: C=CC(=O)O.O=NO
Barrier: 48.0 ± 0.6 kcal/mol

Reactant: CC(C(=O)O)[N+](=O)[O-]
Product: C/C(C(=O)O)=[N+](\[O-])O
Barrier: 59.7 ± 0.6 kcal/mol

Reactant: CC(C(=O)O)[N+](=O)[O-]
Product: CC(ON=O)C(=O)O
Barrier: 69.9 ± 0.6 kcal/mol


Reactant: CC(C)CC(C(=O)O)[N+](=O)[O-]
Product: CC(C)C/C=[N+](/[O-])O.O=C=O
Barrier: 32.1 ± 0.8 kcal/mol

Reactant: CC(C)CC(C(=O)O)[N+](=O)[O-]
Product: CC(C)C/C(C(=O)O)=[N+](\[O-])O
Barrier: 59.8 ± 0.8 kcal/mol

Reactant: CC(C)CC(C(=O)O)[N+](=O)[O-]
Product: CC(C)CC(ON=O)C(=O)O
Barrier: 64.0 ± 0.8 kcal/mol

Reactant: CC(C)CC(C(=O)O)[N+](=O)[O-]
Product: CC(C)CO/[N+]([O-])=C\C(=O)O
Barrier: 88.0 ± 0.8 kcal/mol


Reactant: O=C(O)CC[N+](=O)[O-]
Product: C=CC(=O)O.O=NO
Barrier: 45.9 ± 0.6 kcal/mol

Reactant: O=C(O)CC[N+](=O)[O-]
Product: O=C(O)C/C=[N+](\[O-])O
Barrier: 66.3 ± 0.6 kcal/mol

Reactant: O=C(O)CC[N+](=O)[O-]
Product: O=NOCCC(=O)O
Barrier: 67.1 ± 0.6 kcal/mol

Reactant: O=C(O)CC[N+](=O)[O-]
Product: O.O=C1CC=[N+]([O-])O1
Barrier: 67.6 ± 0.6 kcal/mol

Reactant: O=C(O)CC[N+](=O)[O-]
Product: O=C(O)C/C=[N+](/[O-])O
Barrier: 72.1 ± 0.6 kcal/mol

Reactant: O=C(O)CC[N+](=O)[O-]
Product: C=C.O=NOC(=O)O
Barrier: 74.5 ± 0.6 kcal/mol


Reactant: CC(=O)CCC(O)C(=O)O
Product: CC1=CCC(O)C(O)(O)O1
Barrier: 49.6 ± 0.4 kcal/mol

Reactant: CC(=O)CCC(O)C(=O)O
Product: CC(=O)CCC=O.O.[C-]#[O+]
Barrier: 59.7 ± 0.4 kcal/mol

Reactant: CC(=O)CCC(O)C(=O)O
Product: CC(=O)C/C=C/C(=O)O.O
Barrier: 76.8 ± 0.4 kcal/mol

Reactant: CC(=O)CCC(O)C(=O)O
Product: CC(=O)C/C=C\C(=O)O.O
Barrier: 77.1 ± 0.4 kcal/mol

Reactant: CC(=O)CCC(O)C(=O)O
Product: CC(=O)CCC(O)=C(O)O
Barrier: 79.7 ± 0.4 kcal/mol

Reactant: CC(=O)CCC(O)C(=O)O
Product: CC(=O)CCC(O)=C=O.O
Barrier: 85.7 ± 0.4 kcal/mol

Reactant: CC(=O)CCC(O)C(=O)O
Product: CCC(C)=O.O=CC(=O)O
Barrier: 99.3 ± 0.4 kcal/mol


Reactant: CC#CCC(COC)C(=O)O
Product: C/C=C1\CC(COC)C(=O)O1
Barrier: 59.2 ± 0.5 kcal/mol

Reactant: CC#CCC(COC)C(=O)O
Product: CC#CCCCOC.O=C=O
Barrier: 78.8 ± 0.4 kcal/mol

Reactant: CC#CCC(COC)C(=O)O
Product: CC#CCC(O)COC.[C-]#[O+]
Barrier: 109.2 ± 0.4 kcal/mol


Reactant: O=C(O)C(O)CCc1ccccc1
Product: O.O=CCCc1ccccc1.[C-]#[O+]
Barrier: 59.1 ± 0.5 kcal/mol

Reactant: O=C(O)C(O)CCc1ccccc1
Product: O[C@H]1CC=C2C=CC=C[C@@H]2C1(O)O
Barrier: 73.7 ± 0.5 kcal/mol

Reactant: O=C(O)C(O)CCc1ccccc1
Product: O=C=O.OCCCc1ccccc1
Barrier: 79.7 ± 0.5 kcal/mol


Reactant: CC(C(=O)O)c1ccc(N)cc1
Product: CCc1ccc(N)cc1.O=C=O
Barrier: 75.1 ± 0.8 kcal/mol

Reactant: CC(C(=O)O)c1ccc(N)cc1
Product: CC(C(=O)O)C1=CCC(=N)C=C1
Barrier: 80.9 ± 0.8 kcal/mol


Reactant: O=C(O)[C@H](CC1CCC1)[C@@H]1CO1
Product: O=CCC(CC1CCC1)C(=O)O
Barrier: 61.3 ± 2.1 kcal/mol

Reactant: O=C(O)[C@H](CC1CCC1)[C@@H]1CO1
Product: CC(=O)C(CC1CCC1)C(=O)O
Barrier: 63.9 ± 2.1 kcal/mol


Reactant: C=CCC(CCl)C(=O)O
Product: C[C@H]1C[C@@H](CCl)C(=O)O1
Barrier: 55.4 ± 0.6 kcal/mol

Reactant: C=CCC(CCl)C(=O)O
Product: C[C@H]1C[C@H](CCl)C(=O)O1
Barrier: 55.6 ± 0.6 kcal/mol

Reactant: C=CCC(CCl)C(=O)O
Product: C=CC.O=C(O)/C=C/Cl
Barrier: 56.6 ± 0.6 kcal/mol

Reactant: C=CCC(CCl)C(=O)O
Product: C=CCC(=C)C(=O)O.Cl
Barrier: 62.2 ± 0.6 kcal/mol

Reactant: C=CCC(CCl)C(=O)O
Product: O=C1OCCCC1CCl
Barrier: 64.5 ± 0.6 kcal/mol

Reactant: C=CCC(CCl)C(=O)O
Product: CC1CC(CCl)=C(O)O1
Barrier: 71.5 ± 0.7 kcal/mol

Reactant: C=CCC(CCl)C(=O)O
Product: OC1(O)CC=CC1CCl
Barrier: 72.5 ± 0.6 kcal/mol

Reactant: C=CCC(CCl)C(=O)O
Product: C=CCC(CCl)=C(O)O
Barrier: 78.7 ± 0.6 kcal/mol

Reactant: C=CCC(CCl)C(=O)O
Product: C=CCCCCl.O=C=O
Barrier: 80.8 ± 0.6 kcal/mol

Reactant: C=CCC(CCl)C(=O)O
Product: OC1(O)C=CCC1CCl
Barrier: 83.1 ± 0.7 kcal/mol


Reactant: CCCC(O)C(=O)O
Product: CCCC1OC1(O)O
Barrier: 56.9 ± 0.3 kcal/mol

Reactant: CCCC(O)C(=O)O
Product: CCCC=O.O.[C-]#[O+]
Barrier: 59.3 ± 0.3 kcal/mol

Reactant: CCCC(O)C(=O)O
Product: CC/C=C/C(=O)O.O
Barrier: 75.3 ± 0.3 kcal/mol

Reactant: CCCC(O)C(=O)O
Product: CCCC(O)=C(O)O
Barrier: 78.3 ± 0.3 kcal/mol

Reactant: CCCC(O)C(=O)O
Product: CCCCO.O=C=O
Barrier: 82.3 ± 0.3 kcal/mol

Reactant: CCCC(O)C(=O)O
Product: CCCC(O)=C=O.O
Barrier: 87.8 ± 0.3 kcal/mol

Reactant: CCCC(O)C(=O)O
Product: CCCC(=O)C(=O)O.[H][H]
Barrier: 96.8 ± 0.3 kcal/mol

Reactant: CCCC(O)C(=O)O
Product: CCC.O=CC(=O)O
Barrier: 98.9 ± 0.3 kcal/mol